Calculated relative energies of isomers, kcal/mol (gas phase, no zero-point energy; best shapes found; machine-learned potential, ±0.5 kcal/mol)

isomer,energy
CC(=O)O/N=C\O,0.0
CC(=O)O/C=N\O,4.9
C=C(O)O/N=C\O,22.9
CC(=O)ON[C]O,30.8